Calculated reactions and barriers (electronic energies, gas phase; reactants and products apart; from a machine-learned potential)

CN1NC[N:4]=[CH:3]1.C[C:1](Cl)=C(O)[OH:2]>>CN1NC[NH:4][C@@H:3]1[C@:1](C)(Cl)C(O)=[O:2]
broken O2-H5; formed C1-C3, H5-N4
energy change -30.4 ± 0.8 kcal/mol, Ea = 1.6 ± 0.8 kcal/mol

CC(Cl)=[C:1]([OH:2])[OH:3].CN1C=NCN1>>CC(Cl)=[C:1]=[O:2].CN1C=NCN1.[OH2:3]
broken C1-O3, O2-H4; formed O3-H4
energy change +20.7 ± 0.8 kcal/mol, Ea = 22.0 ± 0.8 kcal/mol

F[C@@H]1C[C@@H]2CC([SH:1])=[C:2]1O2>>F[C@@H]1C[C@@H]2CC(=[S:1])[C@H:2]1O2
broken S1-H3; formed C2-H3
energy change -47.6 ± 0.6 kcal/mol, Ea = 26.3 ± 0.6 kcal/mol

F[C@H:1]1C2=[C:3](S)C[C@H](O2)[CH2:2]1>>F/[CH:1]=C1/O[C@H]2C[C@:3]1(S)[CH2:2]2
broken C1-C2; formed C2-C3
energy change -14.6 ± 0.6 kcal/mol, Ea = 40.2 ± 2.1 kcal/mol

C1C([SH:3])=C2O[C@@H]1C[C@H:2]2[F:1]>>C1C(=[S:3])C2=[CH:2]CC1O2.[FH:1]
broken F1-C2, S3-H4; formed F1-H4
energy change +13.4 ± 0.7 kcal/mol, Ea = 46.3 ± 0.6 kcal/mol

S[C:3]1=C2O[C@H](C[C@H:2]2[F:1])C1>>S[C@:3]1([F:1])C[C@H]2C[CH:2]=C1O2
broken F1-C2; formed F1-C3
energy change +6.2 ± 0.6 kcal/mol, Ea = 47.2 ± 0.6 kcal/mol

CCC[N:1](C)/C(=N/C)[NH2:2]>>CCC[NH+:1](C)C([N-]C)=[NH:2]
broken N2-H3; formed N1-H3
energy change +23.4 ± 0.6 kcal/mol, Ea = 41.9 ± 0.6 kcal/mol

C[CH2:1][CH2:2][N:3](C)/C(N)=[N:4]/C>>C/[N:3]=C(/N)[NH:4]C.C[CH:1]=[CH2:2]
broken C1-H5, C2-N3; formed N4-H5
energy change +23.3 ± 0.6 kcal/mol, Ea = 56.7 ± 0.6 kcal/mol

C/N=C(\N)[N:3](C)[CH2:2][CH2:1]C>>C/N=C(\N)[NH:3]C.C[CH:1]=[CH2:2]
broken C1-H4, C2-N3; formed N3-H4
energy change +16.8 ± 0.6 kcal/mol, Ea = 83.7 ± 0.6 kcal/mol

C/N=C(\N)[N:3](C)[CH2:2][CH2:1]C>>C/N=C(\N)[N:3](C)[CH:1](C)[CH3:2]
broken C1-H4, C2-N3; formed C1-N3, C2-H4
energy change -1.3 ± 0.6 kcal/mol, Ea = 102.0 ± 0.7 kcal/mol